[1,5] hydrogen shift, calculated barrier and reaction energy (gas phase, electronic energies; closed-shell steps only; from a machine-learned potential)

(barrier, reaction energy; kcal/mol)
N#CC/C(O)=C/c1cccs1>>N#CCC(=O)/C=C1\CC=CS1  31 ± 1  8 ± 1
C#C/C=C(/C)O>>C=C=CC(C)=O  38 ± 1  -7 ± 1
O/C(=C\c1ccc(Cl)cc1)CC1CC1>>O=C(/C=C1/C=CC(Cl)=CC1)CC1CC1  38 ± 1  20 ± 1
N#C/C=C(\O)CBr>>N=C=CC(=O)CBr  43 ± 1  15 ± 1
CN(N)C(=O)C(=N)Cl>>C[N+](=N)/C([O-])=C(\N)Cl  56 ± 1  30 ± 2
C/C(O)=C/S(C)(=O)=O>>C=C(O)C=S(C)(=O)O  74 ± 1  50 ± 1
C#C/C(C)=C(/N)O>>C=C=C(C)C(=N)O  82 ± 1  -7 ± 1
CC#C/C=N\Br>>C=C=C=CNBr  84 ± 1  19 ± 1
C/C(=N\N)C(=O)C(C)C>>C/C(N=N)=C(\O)C(C)C  85 ± 1  15 ± 1
C=C/C=C(\O)CCC>>C/C=C/C(O)=C/CC  86 ± 1  0 ± 1